Computed reactions, easiest found (gas phase, electronic energies; relative to separate molecules; closed-shell steps only; ±0.8 kcal/mol)

From C/C(O)=C(\C)Cl.COC(P)SC
- CO[C@@H](P[C@](C)(Cl)[C@H](C)O)SC: activation energy 78.2 kcal/mol   ΔE -17.7 kcal/mol